[1,3] shift of a group, calculated barrier and reaction energy (gas phase, no zero-point energy; closed-shell steps only)

(barrier, reaction energy; kJ/mol)
- CC#CC(=C=O)CBr → C=C(C#CC)C(=O)Br: 128 ± 2, -41 ± 2
- CC(C)=C(F)OCP → CC(C)(CP)C(=O)F: 188 ± 9, -142 ± 2
- N#CCC(=O)/C=C(\[O-])CCl → C=C([O-])C(C#N)C(=O)CCl: 267 ± 3, 87 ± 3
- CC1(Br)C=CCC1 → CC1=CC(Br)CC1: 150 ± 2, -5 ± 2